Easiest reactions found, calculated (gas phase, no zero-point energy; relative to the pair in contact; products in contact; machine-learned potential)

Reactant: C=C[O-].c1csc(C2CS2)c1
Product: C=COCC([S-])c1cccs1
Barrier: 11.4 ± 0.8 kcal/mol
Reaction energy: -13.0 ± 0.8 kcal/mol

Reactant: C=C[O-].c1csc(C2CS2)c1
Product: C=COC(C[S-])c1cccs1
Barrier: 13.7 ± 0.8 kcal/mol
Reaction energy: -9.8 ± 0.8 kcal/mol

Reactant: C=C[O-].c1csc(C2CS2)c1
Product: C=CO.[S-]/C=C\C=C=C1CS1
Barrier: 41.0 ± 0.8 kcal/mol
Reaction energy: 40.6 ± 0.8 kcal/mol

Reactant: C=C[O-].c1csc(C2CS2)c1
Product: C=C([S-])c1cccs1.C=CO
Barrier: 48.2 ± 2.1 kcal/mol
Reaction energy: -19.0 ± 0.8 kcal/mol

Reactant: C=C[O-].c1csc(C2CS2)c1
Product: C=COC(S[CH2-])c1cccs1
Barrier: 54.7 ± 0.8 kcal/mol
Reaction energy: 32.0 ± 0.8 kcal/mol